Calculated reactions, lowest barriers found (gas phase, no zero-point energy; reactants and products apart; closed-shell steps only)

reaction, reaction energy, barrier (kcal/mol)
C=C=C=NO -> C=CC#[N+][O-] | -20.6 ± 0.3 | 53.0 ± 0.4
C=C=C=NO -> C=C=CN=O | -0.2 ± 0.3 | 58.0 ± 0.4
C=C=C=NO -> CC#CN=O | 7.8 ± 0.3 | 65.6 ± 0.4
CC1=CCOC1N -> C/C(C=N)=C/CO | 10.3 ± 0.5 | 55.8 ± 0.5
CC1=CCOC1N -> Cc1ccoc1.N | 2.4 ± 0.5 | 64.2 ± 0.5
CC1=CCOC1N -> C=CC(C)C(N)=O | -15.1 ± 0.5 | 66.8 ± 0.5
CC1=CCOC1N -> CC1=COCC1N | 5.0 ± 0.5 | 74.4 ± 0.5
CC1=CCOC1N -> C[C@]12CCO[C@H]1N2 | 15.2 ± 0.5 | 77.9 ± 0.5
CC(=N)BO.OC1CON1S -> C.[NH+]#C[BH-](O)SN1OCC1O | 6.8 ± 0.8 | 59.5 ± 0.8
C/C=C(S)\C(C)=C/CO -> C=C/C(S)=C(/C)CCO | 0.2 ± 0.6 | 41.0 ± 0.7
C/C=C(S)\C(C)=C/CO -> C/C(CCO)=C1/SC1C | 1.6 ± 0.6 | 44.3 ± 0.6
C/C=C(S)\C(C)=C/CO -> CC1=C(S)[C@H](C)[C@H]1CO | 1.6 ± 0.6 | 44.5 ± 0.6
C/C=C(S)\C(C)=C/CO -> C=C/C(C)=C(/S)C(C)O | -4.7 ± 0.6 | 51.6 ± 0.6
C/C=C(S)\C(C)=C/CO -> CCC1(S)OCC=C1C | -14.1 ± 0.6 | 55.4 ± 0.6
C/C=C(S)\C(C)=C/CO -> CC1=CCO[C@H](C)[C@@H]1S | -14.7 ± 0.6 | 58.9 ± 0.7